Computed reactions, easiest found (electronic energies, gas phase; products apart; closed-shell steps only)

Reactant: C[C@@H]1[C@H]2CN2O[C@]1(C)N
Product: C/C=C/CNOC(C)=N
Barrier: 40.1 ± 0.6 kcal/mol
Reaction energy: -5.9 ± 0.6 kcal/mol

Reactant: C[C@@H]1[C@H]2CN2O[C@]1(C)N
Product: CC1=NO[C@](C)(N)[C@@H]1C
Barrier: 46.7 ± 2.1 kcal/mol
Reaction energy: -32.0 ± 0.6 kcal/mol

Reactant: C[C@@H]1[C@H]2CN2O[C@]1(C)N
Product: CC(=N)[C@H](C)[C@H]1CN1O
Barrier: 50.7 ± 0.6 kcal/mol
Reaction energy: 8.2 ± 0.6 kcal/mol

Reactant: C[C@@H]1[C@H]2CN2O[C@]1(C)N
Product: C=C1NO[C@](C)(N)[C@@H]1C
Barrier: 51.0 ± 0.6 kcal/mol
Reaction energy: -15.1 ± 0.6 kcal/mol

Reactant: C[C@@H]1[C@H]2CN2O[C@]1(C)N
Product: C=C(N)[C@H](C)[C@H]1CN1O
Barrier: 60.1 ± 0.6 kcal/mol
Reaction energy: 9.5 ± 0.6 kcal/mol

Reactant: C[C@@H]1[C@H]2CN2O[C@]1(C)N
Product: C[C@H]([C@H]1C=N1)[C@@](C)(N)O
Barrier: 61.0 ± 0.6 kcal/mol
Reaction energy: -16.7 ± 0.6 kcal/mol

Reactant: C[C@@H]1[C@H]2CN2O[C@]1(C)N
Product: C=C1ON2C[C@@H]2[C@H]1C.N
Barrier: 70.7 ± 0.6 kcal/mol
Reaction energy: 16.6 ± 0.6 kcal/mol

Reactant: NSC1[C@@H](Cl)[C@@H]1Cl
Product: NSC(Cl)/C=C/Cl
Barrier: 41.1 ± 2.1 kcal/mol
Reaction energy: -9.2 ± 0.5 kcal/mol

Reactant: NSC1[C@@H](Cl)[C@@H]1Cl
Product: N=[S+][CH-]C(Cl)CCl
Barrier: 70.1 ± 0.5 kcal/mol
Reaction energy: 7.4 ± 0.5 kcal/mol

Reactant: NSC1[C@@H](Cl)[C@@H]1Cl
Product: ClC1C=C1.NSCl
Barrier: 73.7 ± 0.5 kcal/mol
Reaction energy: 38.3 ± 0.5 kcal/mol

Reactant: O[C@@]12CC[C@@H]1COC2
Product: O=C1CCCCOC1
Barrier: 72.0 ± 0.3 kcal/mol
Reaction energy: -15.3 ± 0.3 kcal/mol

Reactant: O[C@@]12CC[C@@H]1COC2
Product: CCC1COCC1=O
Barrier: 74.9 ± 0.4 kcal/mol
Reaction energy: -14.7 ± 0.3 kcal/mol

Reactant: O[C@@]12CC[C@@H]1COC2
Product: C=CCOCC(=C)O
Barrier: 81.6 ± 0.4 kcal/mol
Reaction energy: 14.3 ± 0.3 kcal/mol

Reactant: O[C@@]12CC[C@@H]1COC2
Product: C1=C2COCC2C1.O
Barrier: 82.1 ± 0.3 kcal/mol
Reaction energy: 32.9 ± 0.3 kcal/mol

Reactant: O[C@@]12CC[C@@H]1COC2
Product: C1=C2CCC2CO1.O
Barrier: 82.9 ± 0.3 kcal/mol
Reaction energy: 28.0 ± 0.3 kcal/mol

Reactant: O[C@@]12CC[C@@H]1COC2
Product: COCC1CCC1=O
Barrier: 87.6 ± 0.3 kcal/mol
Reaction energy: 5.9 ± 0.3 kcal/mol

Reactant: CBSP(CN)CO
Product: CBS.NC/P=C/O
Barrier: 71.5 ± 0.6 kcal/mol
Reaction energy: 30.5 ± 0.6 kcal/mol